Isomers, calculated energies in kcal/mol (gas phase, no zero-point energy; best shapes found; from a machine-learned potential)

CC[C@](C)(S)[C@](C)(O)C(=O)F < CC[C@@]1(S)CO[C@H](F)[C@@]1(C)O < CC[C@@H](S)CO[C@H](F)C(C)=O
0, 12 ± 1, 18 ± 1

C[C@@H]1CN[C@@](C)(Br)C1=N < C=C(Br)C(=N)C(C)CN < C=C(Br)[C@@]1(N)NC[C@H]1C < CC(CN)C1=C(Br)CN1 < C/C(Br)=C(/[NH-])C(C)C=[NH2+]
0, 23 ± 1, 31 ± 1, 39 ± 1, 69 ± 2

ONC1C=CNC(=P)C1 < P[C@@]12C[C@@H](C=CN1)NO2 < ONC1C=CN=C(P)C1 < N/C=C\C1CC(=P)ON1 < P[C@@]12C[C@@H](C=C[N-]1)[NH2+]O2
0, 1 ± 1, 7 ± 1, 8 ± 1, 41 ± 1

CC1COC/C1=N/S < CC1COC/C1=[NH+]/[S-] < C=C(C)/C(CO)=N\S < CC1COC=C1NS
0, 6 ± 1, 7 ± 1, 8 ± 1